Easiest reactions found, calculated (electronic energies, gas phase; products apart; ±0.04 eV)

**NC(=O)CC(=O)COS(=O)(=O)O**

| product | barrier (eV) | reaction energy (eV) |
|---|---|---|
| NC(=O)C/C(O)=C/OS(=O)(=O)O | 1.52 | 0.37 |
| N=C(O)CC(=O)COS(=O)(=O)O | 2.31 | 0.59 |
| NC(=O)/C=C1\COS(=O)(O)(O)O1 | 2.84 | 2.03 |
| NC(=O)/C=C(/O)COS(=O)(=O)O | 2.92 | 0.25 |
| CC(=O)COS(=O)(=O)O.N=C=O | 3.94 | 0.63 |